Easiest reactions found, calculated (gas phase, electronic energies; products apart; closed-shell steps only; from a machine-learned potential)

C[C@@]12C[C@@H]1OC(F)=C=N2
1. CC1=CC1.N#CC(=O)F; energy change -22.9 ± 0.7 kcal/mol, Ea = 19.9 ± 0.6 kcal/mol
2. C=CC1(C)N=C1C(=O)F; energy change -47.8 ± 0.7 kcal/mol, Ea = 31.4 ± 0.6 kcal/mol
3. C=C(C)[C@@H]1O[C@]1(F)C#N; energy change -52.5 ± 0.7 kcal/mol, Ea = 36.3 ± 0.6 kcal/mol
4. C/C(CC=O)=N\C#CF; energy change -20.2 ± 0.7 kcal/mol, Ea = 39.7 ± 0.6 kcal/mol

C/C(=C(Cl)/C(F)=C\Cl)C(N)F
1. C/C(C=N)=C(Cl)/C(F)=C\Cl.F; energy change 12.8 ± 0.8 kcal/mol, Ea = 43.0 ± 0.8 kcal/mol
2. C[C@@]1([C@@H](N)F)C(Cl)=C(F)[C@H]1Cl; energy change -0.5 ± 0.8 kcal/mol, Ea = 43.4 ± 0.8 kcal/mol

NSC[C@@H]1CC[C@H]1N
1. N.N[C@@H]1CC[C@H]1C=S; energy change 9.8 ± 0.6 kcal/mol, Ea = 58.1 ± 0.6 kcal/mol
2. N=CCCCCSN; energy change -4.6 ± 0.6 kcal/mol, Ea = 88.5 ± 0.6 kcal/mol
3. CCC(C=N)CSN; energy change -5.0 ± 0.6 kcal/mol, Ea = 90.7 ± 0.6 kcal/mol

C1=CNPC1
1. C1=[NH+][P-]CC1; energy change 16.2 ± 0.4 kcal/mol, Ea = 39.4 ± 0.3 kcal/mol
2. N=CCC=P; energy change 23.3 ± 0.3 kcal/mol, Ea = 70.2 ± 0.4 kcal/mol
3. C1=CN=[PH]=C1.[H][H]; energy change 26.2 ± 0.3 kcal/mol, Ea = 73.4 ± 0.4 kcal/mol
4. C1=CN=PC1.[H][H]; energy change 29.1 ± 0.3 kcal/mol, Ea = 82.3 ± 0.4 kcal/mol

C=C1CNC(N)=C1C=O
1. C=C1CNC(=N)/C1=C\O; energy change 3.8 ± 0.6 kcal/mol, Ea = 7.8 ± 0.6 kcal/mol
2. C=C1CN=C([NH3+])/C1=C\[O-]; energy change 34.7 ± 0.6 kcal/mol, Ea = 62.3 ± 0.7 kcal/mol
3. C=C1CN=C([NH3+])/C1=C/[O-]; energy change 46.6 ± 0.6 kcal/mol, Ea = 65.1 ± 0.6 kcal/mol
4. N=C(N)C(C=O)=C1CC1; energy change 32.3 ± 0.6 kcal/mol, Ea = 66.4 ± 0.6 kcal/mol
5. CC1=C(C=O)C(N)=NC1; energy change -4.6 ± 0.6 kcal/mol, Ea = 78.7 ± 0.7 kcal/mol

C#CC(SS)(C(C)=O)C(C)C
1. C=C1S(=S)C1(C(C)=O)C(C)C; energy change 5.3 ± 0.8 kcal/mol, Ea = 25.6 ± 0.8 kcal/mol
2. C#C[C@@]1(C(C)C)SS[C@]1(C)O; energy change 8.7 ± 0.8 kcal/mol, Ea = 43.0 ± 0.8 kcal/mol
3. C=C=C(SS)C(C)=O.C=CC; energy change 19.6 ± 0.8 kcal/mol, Ea = 63.0 ± 0.8 kcal/mol
4. C=C=C(SS)C(C)C.C=C=O; energy change 23.2 ± 0.8 kcal/mol, Ea = 68.4 ± 0.8 kcal/mol
5. C#CC(SS)(C(=C)O)C(C)C; energy change 11.9 ± 0.8 kcal/mol, Ea = 73.0 ± 0.8 kcal/mol
6. CC(=O)C1=C(SS)CCC1C; energy change -35.9 ± 0.8 kcal/mol, Ea = 74.7 ± 0.8 kcal/mol